Calculated relative energies of isomers, kcal/mol (electronic energies, gas phase; best shapes found; ±0.7 kcal/mol)

C=CO[Si](C)(C)C  0.0
C[Si](C)(C)CC=O  13.1
C[Si](C)(C)/C=C\O  21.9

CC(=O)NCC1COC(=O)C1  0.0
CC(=O)N/C=C/COC(C)=O  12.7
C=CC(NC(C)=O)OC(C)=O  13.2
CC(=O)N[C@H]1C=CO[C@@]1(C)O  18.2
CC(=O)OC/C=C/N=C(\C)O  24.1

NCC(=O)CF  0.0
NCC(F)C=O  3.4
NC/C(O)=C/F  9.2
NC/C(O)=C\F  10.3
N/C=C(/O)CF  10.7
NC1(CF)CO1  17.9
OC1(CF)CN1  18.8

CC[C@H](C(N)=S)[C@@H](Cl)SC  0.0
CC[C@H](C(=N)S)[C@@H](Cl)SC  14.1
CC/C(=C(/N)S)C(Cl)SC  16.0
CC/C(=C(/[NH3+])[S-])C(Cl)SC  30.0

CS(=O)C/C=C\C(F)F  0.0
C[S+](O)[CH-]/C=C\C(F)F  21.4
[CH2-][S+](O)C/C=C\C(F)F  28.7

O=C([SiH3])Cc1ccc(Cl)cc1  0.0
O=C1CC2=CCC(Cl)=CC2[SiH2]1  10.2
O=C1CC2=CC([SiH2]1)C(Cl)=CC2  40.9
O=C1C[C@@H]2C=C[C@](Cl)(C=C2)[SiH2]1  73.8